Lowest calculated barriers found (gas phase, electronic energies; reactants and products apart; closed-shell steps only)

Start: CO/C=C(/C)O.O=C1ON1PS

| product | barrier (eV) | reaction energy (eV) | kind |
|---|---|---|---|
| CO[C@@H](C(C)=O)[C@@]1(O)ON1PS | 0.82 ± 0.04 | -0.78 ± 0.04 | addition |


Start: CC(=O)C1OCNC(=O)S1

| product | barrier (eV) | reaction energy (eV) | kind |
|---|---|---|---|
| CC(=O)C1OCN=C(O)S1 | 1.92 ± 0.03 | 0.38 ± 0.03 | [1,3] hydrogen shift |
| CC(=O)C(S)OCN=C=O | 2.38 ± 0.03 | 0.54 ± 0.03 |  |
| C=NC(=O)SC(O)C(C)=O | 2.79 ± 0.03 | 0.57 ± 0.03 |  |
| C/C(O)=C1\OCNC(=O)S1 | 2.80 ± 0.03 | 0.33 ± 0.03 | [1,3] hydrogen shift |
| C=C(O)C1OCNC(=O)S1 | 3.12 ± 0.03 | 0.45 ± 0.03 | [1,3] hydrogen shift |
| CC(=O)C(=S)OCNC=O | 3.32 ± 0.03 | 0.29 ± 0.03 |  |


Start: BrC1=C[C@@H]2N[C@H]12

| product | barrier (eV) | reaction energy (eV) | kind |
|---|---|---|---|
| Brc1cc[nH]c1 | 1.42 ± 0.09 | -2.99 ± 0.02 | ring opening |
| N=C/C=C\[C]Br | 1.62 ± 0.02 | 0.72 ± 0.09 |  |
| N=C1C=CC1Br | 2.28 ± 0.09 | -1.46 ± 0.02 |  |
| N=C1C=C(Br)C1 | 2.33 ± 0.09 | -1.47 ± 0.02 |  |
| BrC1=CC=NC1 | 2.56 ± 0.02 | -2.40 ± 0.02 |  |
| Br/C=C/C1C=N1 | 2.63 ± 0.02 | -0.56 ± 0.02 |  |


Start: CN[C@@]1(N(C)O)COC[C@H]1Cl

| product | barrier (eV) | reaction energy (eV) | kind |
|---|---|---|---|
| CNC1(N(C)O)C=COC1.Cl | 2.43 ± 0.03 | 0.46 ± 0.03 | loss of hydrogen chloride |
| C=N[C@]1(NC)COC[C@H]1Cl.O | 2.58 ± 0.03 | -0.99 ± 0.03 | loss of water |
| C/N=C(\COCCCl)N(C)O | 3.97 ± 0.03 | 0.23 ± 0.03 |  |


Start: C/N=C(/S)Cl.N#CC1=C2SCN2O1

| product | barrier (eV) | reaction energy (eV) | kind |
|---|---|---|---|
| CN(C(=N)C1=C2SCN2O1)C(=S)Cl | 0.80 ± 0.04 | -0.79 ± 0.04 | addition |


Start: C=C=C(CC)C(N)OCC

| product | barrier (eV) | reaction energy (eV) | kind |
|---|---|---|---|
| C=C/C(=C/N)CC.CC=O | 1.74 ± 0.03 | -0.42 ± 0.03 | loss of acetaldehyde |
| CC#CCC.CCOC=N | 2.22 ± 0.03 | 0.35 ± 0.03 |  |
| C=C=C(C=N)CC.CCO | 2.52 ± 0.03 | 0.54 ± 0.03 | loss of ethanol |


Start: CC(=O)C1(C)OCO1

| product | barrier (eV) | reaction energy (eV) | kind |
|---|---|---|---|
| C=O.CC(=O)C(C)=O | 1.57 ± 0.01 | -0.08 ± 0.02 | retro-[2+2] cycloaddition |
| CC1(O)CC12OCO2 | 3.02 ± 0.01 | 1.27 ± 0.01 |  |
| C=C(O)C1(C)OCO1 | 3.12 ± 0.01 | 0.45 ± 0.01 | [1,3] hydrogen shift |


Start: C=C/C=C/NC.N=C=C(S)C=N

| product | barrier (eV) | reaction energy (eV) | kind |
|---|---|---|---|
| CN/C=C/C(C)C(=N)C(=S)C=N | 0.79 ± 0.04 | -1.21 ± 0.04 | addition |
| C/N=C/C=C/CC(=N)/C(S)=C\N | 0.95 ± 0.04 | -1.74 ± 0.04 | addition |